Calculated reactions, lowest barriers found (electronic energies, gas phase; products apart; closed-shell steps only; from a machine-learned potential, ±2 kJ/mol)

CCC(=O)CON

| product | barrier (kJ/mol) | reaction energy (kJ/mol) |
|---|---|---|
| C=C(O)CC.N=O | 201 | +129 |
| CC/C(O)=C/ON | 210 | +25 |
| CCC1(O)CON1 | 210 | +40 |
| CC/C(O)=C\ON | 283 | +43 |
| C/C=C(\O)CON | 302 | +32 |